Lowest calculated barriers found (electronic energies, gas phase; reactants and products apart; closed-shell steps only; from a machine-learned potential)

Reactions of N#CC#CSC1NO1
1. N#CC(=C=S)NC=O; barrier 29.3 ± 0.6 kcal/mol   ΔE = -74.1 ± 0.6 kcal/mol
2. N#CC#CSNC=O; barrier 30.4 ± 2.1 kcal/mol   ΔE = -56.3 ± 0.6 kcal/mol
3. N#CC(=C=S)OC=N; barrier 32.2 ± 0.6 kcal/mol   ΔE = -52.2 ± 0.6 kcal/mol

* * *

Reactions of C[C@@]12CS[C@@H](C1)C2
1. C=CSCC(=C)C; barrier 61.3 ± 2.1 kcal/mol   ΔE = 10.4 ± 0.5 kcal/mol
2. CC1=CSC(C)C1; barrier 68.5 ± 2.1 kcal/mol   ΔE = -12.8 ± 0.5 kcal/mol
3. C=C1CSC(C)C1; barrier 91.4 ± 0.5 kcal/mol   ΔE = -8.2 ± 0.5 kcal/mol
4. CSC1C=C(C)C1; barrier 106.2 ± 0.5 kcal/mol   ΔE = 15.8 ± 0.5 kcal/mol

* * *

Reactions of C=C(OC)/C(O)=C(\OC)SN
1. C=C(OC)C(=O)C(=S)OC.N; barrier 23.7 ± 0.8 kcal/mol   ΔE = -12.6 ± 0.8 kcal/mol
2. CC/C(OC)=C(/O)C(=O)SN; barrier 52.6 ± 2.1 kcal/mol   ΔE = -32.8 ± 0.8 kcal/mol
3. C=C(OC)C(C)(O)C(=O)SN; barrier 63.5 ± 2.2 kcal/mol   ΔE = -34.1 ± 0.8 kcal/mol
4. C=C=C(O)C(OC)SN.C=O; barrier 71.1 ± 0.8 kcal/mol   ΔE = 31.3 ± 0.8 kcal/mol

* * *

Reactions of C[C@]12CC[C@H]1O2.O=C/N=C/CCl
1. C[C@@]12O[C@@H]1C[C@@H]2[C@H](CCl)/N=C\O; barrier 41.2 ± 0.9 kcal/mol   ΔE = -22.3 ± 0.9 kcal/mol
2. C[C@]12C[C@@H]([C@@H](CCl)/N=C\O)[C@H]1O2; barrier 43.4 ± 0.9 kcal/mol   ΔE = -19.8 ± 0.8 kcal/mol
3. O/C=N\[C@@H](CCl)C[C@]12CC[C@H]1O2; barrier 43.9 ± 0.8 kcal/mol   ΔE = -20.5 ± 0.8 kcal/mol
4. O/C=N\[C@H](CCl)C[C@]12CC[C@H]1O2; barrier 44.8 ± 0.8 kcal/mol   ΔE = -19.7 ± 0.9 kcal/mol

* * *

Reactions of C=C1CC1C#N.CC(O)(O)SS
1. CC(O)(O)SS[C@]1(C)C[C@H]1C#N; barrier 36.2 ± 0.9 kcal/mol   ΔE = -38.7 ± 0.8 kcal/mol

* * *

Reactions of C/C(C=S)=C1\CC(C)N1S
1. C[C@H]1CC([C@H](C)C=S)=[N+]1[S-]; barrier 31.8 ± 0.8 kcal/mol   ΔE = 3.5 ± 0.7 kcal/mol
2. C/C(=C\SS)C1=NC(C)C1; barrier 53.9 ± 0.7 kcal/mol   ΔE = -11.3 ± 0.7 kcal/mol
3. C/C(=C\[S-])[C@H]1C[C@@H](C)[N+]1=S; barrier 55.2 ± 2.1 kcal/mol   ΔE = 23.6 ± 2.1 kcal/mol
4. C/C(=C\[S-])[C@H]1C[C@H](C)[N+]1=S; barrier 56.7 ± 2.1 kcal/mol   ΔE = 23.4 ± 2.1 kcal/mol

* * *

Reactions of CC(C)C/N=N/N
1. CC(C)CNN=N; barrier 42.5 ± 0.5 kcal/mol   ΔE = 1.9 ± 0.5 kcal/mol
2. C=CC.C=NNN; barrier 62.6 ± 0.5 kcal/mol   ΔE = 38.8 ± 0.5 kcal/mol
3. CC(C)/C=N\NN; barrier 73.8 ± 0.5 kcal/mol   ΔE = 12.6 ± 0.5 kcal/mol

* * *

Reactions of CC(Br)P(C)S.FC1=CN=CC1
1. C[C@H](Br)P(C)S[C@]1(F)C=NCC1; barrier 29.1 ± 2.2 kcal/mol   ΔE = -23.7 ± 0.8 kcal/mol
2. C[C@H](Br)P(C)S[C@@H]1C[C@@H](F)C=N1; barrier 30.0 ± 0.8 kcal/mol   ΔE = -22.5 ± 0.8 kcal/mol
3. C[C@H](Br)P(C)S[C@@]1(F)CC=NC1; barrier 48.4 ± 0.8 kcal/mol   ΔE = -24.6 ± 0.8 kcal/mol
4. CP(S)[C@](C)(Br)[C@]1(F)C=NCC1; barrier 50.9 ± 2.2 kcal/mol   ΔE = -23.1 ± 0.8 kcal/mol
5. CP(S)[C@H](Br)C[C@@H]1C[C@@H](F)C=N1; barrier 54.0 ± 0.8 kcal/mol   ΔE = -25.5 ± 0.8 kcal/mol
6. CP(S)[C@H](Br)C[C@H]1C[C@H](F)C=N1; barrier 54.8 ± 0.8 kcal/mol   ΔE = -23.6 ± 0.8 kcal/mol
7. CP(S)[C@H](Br)C[C@@]1(F)C=NCC1; barrier 54.8 ± 0.8 kcal/mol   ΔE = -23.7 ± 0.8 kcal/mol
8. CP(S)[C@H](Br)C[C@]1(F)C=NCC1; barrier 55.8 ± 0.8 kcal/mol   ΔE = -24.0 ± 0.8 kcal/mol